[R]C1=CCC1 with cyanomethanide (addition): calculated barriers against R (gas phase, electronic energies; relative to the pair in contact; lowest routes found; ±0.7 kcal/mol)

R = propargyl: C#CCC1=CCC1.[CH2-]C#N → C#CC[C-]1CCC1CC#N

barrier, kcal/mol
CC#CC1=CCC1.[CH2-]C#N → C[C-]=C=C1CCC1CC#N: 8.6
C=CC1=CCC1.[CH2-]C#N → [CH2-]/C=C1\CCC1CC#N: 6.0
C#CCC1=CCC1.[CH2-]C#N → C#CC[C-]1CCC1CC#N: 18.5
ClC1=CCC1.[CH2-]C#N → N#CCC1CC[C-]1Cl: 9.6
CS(=O)C1=CCC1.[CH2-]C#N → C/S([O-])=C1\CCC1CC#N: 7.3
N#CC1=CCC1.[CH2-]C#N → N#CCC1CC[C-]1C#N: 2.5